Easiest reactions found, calculated (gas phase, electronic energies; reactants and products apart; closed-shell steps only; ±0.6 kcal/mol)

Start: C/C(=C/Cl)C1NCP1S
- C/C(=C\NCP=S)CCl: barrier 20.4 kcal/mol, ΔE -5.5 kcal/mol
- C/C(=C/Cl)CNCP=S: barrier 55.3 kcal/mol, ΔE -0.8 kcal/mol
- CNC(P=S)/C(C)=C\Cl: barrier 56.7 kcal/mol, ΔE -3.6 kcal/mol
- C/C(=C/Cl)C1NC=P1.S: barrier 71.7 kcal/mol, ΔE 28.9 kcal/mol  (loss of hydrogen sulfide)

* * *

Start: CC(=N)[C@H]1O[C@H]1S
- CC(=N)C(O)C=S: barrier 38.7 kcal/mol, ΔE -15.2 kcal/mol

* * *

Start: CC(C)NC=O.O=C=S
- CC(C)/N=C/OC(=O)S: barrier 31.0 kcal/mol, ΔE 24.5 kcal/mol  (addition)
- CC(C)N(C=O)C(=O)S: barrier 47.3 kcal/mol, ΔE 5.6 kcal/mol  (addition)
- CC(C)N(C=O)C(O)=S: barrier 55.6 kcal/mol, ΔE 8.5 kcal/mol  (addition)
- CC(C)/N=C\OC(=O)S: barrier 60.4 kcal/mol, ΔE 21.2 kcal/mol  (addition)

* * *

Start: CCC[SiH](C)N
- CC[CH-][SiH](C)[NH3+]: barrier 69.0 kcal/mol, ΔE 57.1 kcal/mol  ([1,3] hydrogen shift)
- C=CC.C[SiH2]N: barrier 75.0 kcal/mol, ΔE 31.6 kcal/mol  (loss of propene)
- CCC.C[SiH]=N: barrier 81.1 kcal/mol, ΔE 49.0 kcal/mol
- C.CCC[SiH]=N: barrier 82.3 kcal/mol, ΔE 49.5 kcal/mol  (loss of methane)
- C.N[SiH]1CCC1: barrier 86.8 kcal/mol, ΔE 23.3 kcal/mol  (loss of methane)
- C=[SiH]N.CCC: barrier 90.3 kcal/mol, ΔE 50.5 kcal/mol